Calculated barriers (gas phase, electronic energies; closed-shell steps only; ±0.7 kcal/mol)

Start: CBOC(=O)CCNS

| product | barrier (kcal/mol) |
|---|---|
| CB=O.O=CCCNS | 46.9 |
| CBOC1(O)CCNS1 | 50.4 |


Start: CC#CCC(=N)OC

| product | barrier (kcal/mol) |
|---|---|
| C=C=CC.COC#N | 60.2 |
| C/C=C1\CC(OC)=N1 | 93.7 |
| CC#CC.COC#N | 104.6 |


Start: CC/C(BC(F)C(C)C)=N\C

| product | barrier (kcal/mol) |
|---|---|
| CCC1=[N+](C)[BH-]1C(F)C(C)C | 3.9 |
| CC/C(=N\C)B(CF)C(C)C | 42.0 |
| C.C=NC(=C)BC(F)C(C)C | 78.6 |